Retro-[4+2] cycloaddition: 10 computed examples (gas phase, no zero-point energy; products apart; closed-shell steps only; machine-learned potential)

(barrier, reaction energy; kcal/mol)
- CC1=CNOP(=N[S-])=[O+]1 → CC(=O)C=N.O=P#[N+][S-]: 15.2 ± 2.1, -8.9 ± 2.1
- CCC1=C=CCOC1(N)F → C#C/C(CC)=C(\N)F.C=O: 30.9 ± 0.7, +9.4 ± 0.7
- CCC1=C=CCOC1(N)F → C=CC#CCC.NC(=O)F: 27.4 ± 0.7, -22.5 ± 0.7
- CS[C@H]1O[C@@H]2CCC(=N2)C1=O → CSC=O.O=C=C1CCC=N1: 13.5 ± 0.8, -28.4 ± 0.8
- CCC1=C=NCCC1C=O → C=C.CC/C(C#N)=C/C=O: 24.9 ± 0.8, -15.3 ± 0.7
- CC1OCC(Cl)=CN1O → C=C(Cl)/C=N/O.CC=O: 39.0 ± 0.7, +12.0 ± 0.6
- OCN1C=COC(F)=N1 → N#CF.O=C/C=N/CO: 51.7 ± 0.6, +15.0 ± 0.7
- CCC1=C=CCOC1(N)F → C#C/C(CC)=C(/N)F.C=O: 30.9 ± 0.7, +12.2 ± 0.7
- CC1=C(C)C(=O)OCN1 → C=O.CC(=N)C(C)=C=O: 54.5 ± 0.6, +46.2 ± 0.6
- C/C(S)=C1/C=NCOC1 → C=NC=C=C(C)S.C=O: 77.3 ± 0.6, +51.0 ± 0.6